Calculated relative energies of isomers, kcal/mol (electronic energies, gas phase; best shapes found; ±0.5 kcal/mol)

| isomer | energy |
|---|---|
| CCN=C=NC#N | 0.0 |
| C/C=N/C=N/C#N | 0.7 |
| CC1N=C1N=C=N | 27.4 |

---

| isomer | energy |
|---|---|
| C=CCC(=N)Br | 0.0 |
| C=C(Br)/N=C/C | 3.1 |
| CC1CC(Br)=N1 | 8.2 |
| CC1N=C1CBr | 23.7 |

---

| isomer | energy |
|---|---|
| C=CC/C(=N/O)ON=O | 0.0 |
| C=CC/C(=N/O)[N+](=O)[O-] | 6.3 |
| C=C[C@@H]1[C@@H]([N+](=O)[O-])N1O | 24.8 |

---

| isomer | energy |
|---|---|
| N/C(=[NH+]\C#C[O-])N1CN1 | 0.0 |
| N[C@@]1(N2CN2)[C@H]2C(=O)N21 | 7.5 |
| NC1(N2CN2)NC1=C=O | 7.7 |